Calculated reactions (gas phase, no zero-point energy; relative to separate molecules; products apart, ions in contact; closed-shell steps only)

C/C=[N:2]/C(=O)[CH2:1]CF → C/C=[NH+:2]/C([O-])=[CH:1]/CF ([1,3] hydrogen shift): broken C1-H3; formed N2-H3; Ea = 257 ± 2 kJ/mol, reaction energy 115 ± 2 kJ/mol

O=C(CCF)/[N:1]=C/[CH3:2] → O=C(CCF)[NH:1]C=[CH2:2] ([1,3] hydrogen shift): broken C2-H3; formed N1-H3; Ea = 284 ± 2 kJ/mol, reaction energy -23 ± 2 kJ/mol

C/C=N/C([CH2:1]CF)=[O:2] → C/C=N/C(=[CH:1]/CF)[OH:2] ([1,3] hydrogen shift): broken C1-H3; formed O2-H3; Ea = 286 ± 2 kJ/mol, reaction energy 54 ± 2 kJ/mol

C/[CH:3]=N/C([CH2:1]CF)=[O:2] → C[CH2:3]/N=C1\[CH:1](CF)[O:2]1 (rearrangement): broken C1-H4; formed C1-O2, C3-H4; Ea = 313 ± 2 kJ/mol, reaction energy 162 ± 2 kJ/mol

C/[CH:3]=N/[C:2](=O)[CH2:1]CF → C[CH:3](N=[C:2]=O)[CH2:1]CF ([1,3] shift of a group): broken C1-C2; formed C1-C3; Ea = 326 ± 2 kJ/mol, reaction energy -48 ± 2 kJ/mol

CC(/N=C\[N:2](C)[CH3:3])=[O:1] → C/C(=N/C=[N:2]/C)[O:1][CH3:3] ([1,5] shift of a group): broken N2-C3; formed O1-C3; Ea = 302 ± 2 kJ/mol, reaction energy 76 ± 2 kJ/mol

CP(C)/C=[N:2]/C(=O)[CH3:1] → CP(C)/C=[NH+:2]/C([O-])=[CH2:1] ([1,3] hydrogen shift): broken C1-H3; formed N2-H3; Ea = 258 ± 2 kJ/mol, reaction energy 125 ± 2 kJ/mol

CC(/N=[CH:2]/[P:3](C)[CH3:4])=[O:1] → CC1=N[CH:2]([PH:3]C)[CH2:4][O:1]1 (rearrangement): broken P3-C4, C4-H5; formed O1-C4, C2-C4, P3-H5; Ea = 284 ± 2 kJ/mol, reaction energy 6 ± 2 kJ/mol

CP(C)/C=N/C([CH3:1])=[O:2] → CP(C)/C=N/C(=[CH2:1])[OH:2] ([1,3] hydrogen shift): broken C1-H3; formed O2-H3; Ea = 298 ± 2 kJ/mol, reaction energy 63 ± 2 kJ/mol

CN[C:1](C)(/N=C\O)[Br:2] → C/[NH+]=[C:1](C)\N=C/O.[Br-:2] (dissociation): broken C1-Br2; Ea = 61 ± 3 kJ/mol, reaction energy 3 ± 3 kJ/mol

CC(Br)(/N=C\[OH:2])[NH:1]C → CC(Br)(/N=C\[O-:2])[NH2+:1]C ([1,5] hydrogen shift): broken O2-H3; formed N1-H3; Ea = 74 ± 2 kJ/mol, reaction energy 48 ± 2 kJ/mol

C[NH:1][C:2](C)(Br)/N=C\[OH:3] → C/[C:2](Br)=N\C=[O:3].C[NH2:1] (loss of methylamine): broken N1-C2, O3-H4; formed N1-H4; Ea = 92 ± 2 kJ/mol, reaction energy 87 ± 2 kJ/mol

O=C(Cl)C#C[O:1][C:2](=O)[OH:3] → O=C(Cl)C#C[OH:1].O=[C:2]=[O:3] (loss of carbon dioxide): broken O1-C2, O3-H4; formed O1-H4; Ea = 143 ± 3 kJ/mol, reaction energy -48 ± 3 kJ/mol

O=C(O)O[C:3]#C[C:1](=O)[Cl:2] → O=C(O)O[C:3](=C=[C:1]=O)[Cl:2] ([1,3] shift of a group): broken C1-Cl2; formed Cl2-C3; Ea = 153 ± 3 kJ/mol, reaction energy -27 ± 3 kJ/mol

O=C(O)O[C:4]#[C:3][C:1](=O)[Cl:2] → O=C(O)O[C:4]1=[C:3]([Cl:2])[C:1]1=O (rearrangement): broken C1-Cl2; formed C1-C4, Cl2-C3; Ea = 159 ± 3 kJ/mol, reaction energy 22 ± 3 kJ/mol

O=C(O)O[C:3]#C[C:2](Cl)=[O:1] → O=C(O)O[C:3](C#[C:2]Cl)=[O:1] ([1,3] shift of a group): broken O1-C2; formed O1-C3; Ea = 296 ± 3 kJ/mol, reaction energy -25 ± 3 kJ/mol

CC(=O)C#C[CH:1]1[CH2:2][CH2:3]1 → CC(=O)C#C[CH2:1][CH:3]=[CH2:2] (rearrangement): broken C1-C2, C3-H4; formed C1-H4; Ea = 259 ± 8 kJ/mol, reaction energy -15 ± 1 kJ/mol

CC(C#C[CH:2]1CC1)=[O:1] → CC(=C=C=[C:2]1CC1)[OH:1] ([1,5] hydrogen shift): broken C2-H3; formed O1-H3; Ea = 281 ± 1 kJ/mol, reaction energy 111 ± 1 kJ/mol

C(#CC1CC1)C([CH3:1])=[O:2] → C(#CC1CC1)C(=[CH2:1])[OH:2] ([1,3] hydrogen shift): broken C1-H3; formed O2-H3; Ea = 284 ± 1 kJ/mol, reaction energy 44 ± 1 kJ/mol

CC(C#C[CH:2]1C[CH2:3]1)=[O:1] → CC1=C=C=[CH:2]C[CH2:3][O:1]1 ([1,5] shift of a group): broken C2-C3; formed O1-C3; Ea = 290 ± 8 kJ/mol, reaction energy 114 ± 1 kJ/mol

CC(C#[C:2]C1C[CH2:3]1)=[O:1] → CC(=C=[C:2]1[C@H]2C[C@H:3]21)[OH:1] (rearrangement): broken C3-H4; formed O1-H4, C2-C3; Ea = 301 ± 2 kJ/mol, reaction energy 153 ± 1 kJ/mol

CC[PH:1][C:2](N)(CC)[O:3]C → CC/[P:1]=[C:2](\N)CC.C[OH:3] (loss of methanol): broken P1-H4, C2-O3; formed O3-H4; Ea = 192 ± 3 kJ/mol, reaction energy 39 ± 3 kJ/mol

CCP[C:1](CC)([NH2:2])[O:3]C → CCP[C:1](CC)=[NH:2].C[OH:3] (loss of methanol): broken C1-O3, N2-H4; formed O3-H4; Ea = 209 ± 3 kJ/mol, reaction energy 50 ± 3 kJ/mol

CCP[C:1](N)([CH2:2]C)[O:3]C → CCP/[C:1](N)=[CH:2]/C.C[OH:3] (loss of methanol): broken C1-O3, C2-H4; formed O3-H4; Ea = 229 ± 3 kJ/mol, reaction energy 56 ± 3 kJ/mol

CC[PH:1][C:2](CC)(OC)[NH2:3] → CC[P:1]([CH:2](CC)OC)[NH2:3] (rearrangement): broken P1-H4, C2-N3; formed P1-N3, C2-H4; Ea = 295 ± 3 kJ/mol, reaction energy -51 ± 3 kJ/mol

CCP[C:1](OC)([NH2:2])[CH2:3]C → CCP/[C:1](OC)=[CH:3]\C.[NH3:2] (loss of ammonia): broken C1-N2, C3-H4; formed N2-H4; Ea = 335 ± 3 kJ/mol, reaction energy 58 ± 3 kJ/mol

CC([NH:1]c1cccc(C(F)F)c1)=[O:2] → C/C(=[N:1]\c1cccc(C(F)F)c1)[OH:2] ([1,3] hydrogen shift): broken N1-H3; formed O2-H3; Ea = 182 ± 4 kJ/mol, reaction energy 43 ± 4 kJ/mol

CC(=O)[NH:2]c1cccc(C(F)F)[cH:1]1 → CC(=O)/[N:2]=C1\C=CC=C(C(F)F)[CH2:1]1 ([1,3] hydrogen shift): broken N2-H3; formed C1-H3; Ea = 345 ± 4 kJ/mol, reaction energy 138 ± 4 kJ/mol

O=[C:2]([NH:1]c1cccc(C(F)F)c1)[CH3:3] → O=[C:2]=[N:1]c1cccc(C(F)F)c1.[CH4:3] (loss of methane): broken N1-H4, C2-C3; formed C3-H4; Ea = 352 ± 4 kJ/mol, reaction energy 65 ± 4 kJ/mol

C[C:3]([NH:2]c1cccc(C(F)F)[cH:1]1)=[O:4] → C[C@H:3]1[N:2]=C2C=CC=C(C(F)F)[C@@H:1]2[O:4]1 (rearrangement): broken N2-H5; formed C1-O4, C3-H5; Ea = 399 ± 9 kJ/mol, reaction energy 173 ± 4 kJ/mol

N#Cc1ccc[cH:2][cH:1]1.[O+](=[O:3])[O-:4] → N#CC1=CC=C[C@H:2]2[C@@H:1]1[O:3]O[O:4]2 ([3+2] cycloaddition): formed C1-O3, C2-O4; Ea = 59 ± 3 kJ/mol, reaction energy -86 ± 4 kJ/mol

N#Cc1cc[cH:2][cH:1]c1.[O+](=[O:3])[O-:4] → N#CC1=C[C@H:1]2[C@@H:2](C=C1)[O:4]O[O:3]2 (cycloaddition): formed C1-O3, C2-O4; Ea = 60 ± 3 kJ/mol, reaction energy -82 ± 3 kJ/mol

N#C[c:2]1cccc[cH:1]1.[O+](=[O:3])[O-:4] → N#C[C@:2]12C=CC=C[C@H:1]1[O:3]O[O:4]2 ([3+2] cycloaddition): formed C1-O3, C2-O4; Ea = 71 ± 3 kJ/mol, reaction energy -64 ± 4 kJ/mol

O=C1C[CH:4]=C[CH2:3][S:2]C1=[CH2:1] → O=C1C[CH:4](C=[CH2:3])[CH2:1]C1=[S:2] ([3,3] sigmatropic shift): broken S2-C3; formed C1-C4; Ea = 134 ± 3 kJ/mol, reaction energy 2 ± 3 kJ/mol

O=[C:4]1C(=[CH2:1])SC[CH:2]=C[CH2:3]1 → O=[C:4]=C1SC[CH:2](C=[CH2:3])[CH2:1]1 ([3,3] sigmatropic shift): broken C3-C4; formed C1-C2; Ea = 169 ± 3 kJ/mol, reaction energy 36 ± 3 kJ/mol

C=C1C(=O)[CH2:3]C=C[CH2:2][S:1]1 → C=C(C(=O)/[CH:3]=C\C=[CH2:2])[SH:1] (rearrangement): broken S1-C2, C3-H4; formed S1-H4; Ea = 220 ± 4 kJ/mol, reaction energy 48 ± 3 kJ/mol

O=C1CC=C[CH2:3]S[C:2]1=[CH2:1] → O=C1CC=C[C@@H:3]2S[C@:2]12[CH3:1] (rearrangement): broken C3-H4; formed C1-H4, C2-C3; Ea = 289 ± 9 kJ/mol, reaction energy -54 ± 3 kJ/mol

CO[C@H](SN)[C@:2](C)([CH2:1]C)[F:3] → COC(SN)/[C:2](C)=[CH:1]\C.[FH:3] (loss of hydrogen fluoride): broken C1-H4, C2-F3; formed F3-H4; Ea = 239 ± 3 kJ/mol, reaction energy 71 ± 3 kJ/mol

CC[C@:1]([C@H](OC)SN)([CH3:2])[F:3] → CC[C:1](C(OC)SN)=[CH2:2].[FH:3] (loss of hydrogen fluoride): broken C1-F3, C2-H4; formed F3-H4; Ea = 244 ± 3 kJ/mol, reaction energy 83 ± 3 kJ/mol

CO[C@H](SN)[C@:2](C)([CH2:1]C)[F:3] → COC(SN)/[C:2](C)=[CH:1]/C.[FH:3] (loss of hydrogen fluoride): broken C1-H4, C2-F3; formed F3-H4; Ea = 266 ± 3 kJ/mol, reaction energy 67 ± 3 kJ/mol

CC[C@](C)(F)[C@H:1](OC)[S:2][NH2:3] → CC[C@](C)(F)[C@@:1](OC)([SH:2])[NH2:3] (rearrangement): broken C1-H4, S2-N3; formed C1-N3, S2-H4; Ea = 323 ± 3 kJ/mol, reaction energy -37 ± 3 kJ/mol

CC[C@](C)(F)[C@H:1]([O:2][CH3:3])[S:4]N → CCC(C)(F)[CH:1]=[O:2].N[S:4][CH3:3] (fragmentation): broken C1-S4, O2-C3; formed C3-S4; Ea = 369 ± 3 kJ/mol, reaction energy 23 ± 3 kJ/mol

O=[N+:2]([c:1]1cccc(CO)c1)[O-:3] → O=[N:2][O:3][c:1]1cccc(CO)c1 ([1,2] shift of a group): broken C1-N2; formed C1-O3; Ea = 272 ± 3 kJ/mol, reaction energy 8 ± 3 kJ/mol

O=[N+](c1cccc(CO)[cH:1]1)[O-:2] → [O-][N+]1=C2C=CC=C(CO)[CH:1]2[O:2]1 (ring closure (ring of 4)): formed C1-O2; Ea = 272 ± 3 kJ/mol, reaction energy 230 ± 4 kJ/mol

O=[N+](c1cc(CO)cc[cH:1]1)[O-:2] → [O-][N+]1=C2C=C(CO)C=C[CH:1]2[O:2]1 (ring closure (ring of 4)): formed C1-O2; Ea = 273 ± 3 kJ/mol, reaction energy 231 ± 4 kJ/mol

O=[N+:3]([c:2]1cccc(CO)[cH:1]1)[O-:4] → O=[N:3][OH:4].OCc1ccc[c:2]#[c:1]1 (fragmentation): broken C1-H5, C2-N3; formed O4-H5; Ea = 352 ± 3 kJ/mol, reaction energy 332 ± 3 kJ/mol